Calculated reactions, lowest barriers found (gas phase, no zero-point energy; products apart; closed-shell steps only; from a machine-learned potential)

product, reaction energy, barrier (eV)

COCCC(C)OC(=O)CCN
C=CCCOC.NCCC(=O)O	0.78 ± 0.04	2.28 ± 0.04
COCCC(C)O.O=C1CCN1	1.01 ± 0.04	2.72 ± 0.04
C=CC(C)OC(=O)CCN.CO	0.74 ± 0.04	3.14 ± 0.04  (loss of methanol)
COCCC(C)=O.NCCC=O	1.11 ± 0.04	3.29 ± 0.04

---

CC(=O)OC(C)CC1CCC1
C/C=C/C1CCC1.CC(=O)O	0.72 ± 0.02	2.23 ± 0.02  (loss of acetic acid)
C=CCC1CCC1.CC(=O)O	0.83 ± 0.02	2.25 ± 0.02  (loss of acetic acid)
C/C=C\C1CCC1.CC(=O)O	0.77 ± 0.02	2.36 ± 0.02  (loss of acetic acid)
C=C=O.CC(O)CC1CCC1	1.80 ± 0.02	3.44 ± 0.02  (loss of ketene)
CCC[C@H]1C[C@H](OC(C)=O)C1	0.02 ± 0.02	3.77 ± 0.09

---

CCC(=O)OC(C)CNC(C)=O
CC[C@@]1(O)O[C@@H](C)CN1C(C)=O	0.34 ± 0.04	2.40 ± 0.04
C.CCC(=O)OC(C)CN=C=O	0.77 ± 0.04	3.81 ± 0.04  (loss of methane)
CC(=O)CNC(C)=O.CC[C]O	3.39 ± 0.04	4.81 ± 0.04

---

CC(C)OC(=O)CO
C=CC.O=C(O)CO	0.85 ± 0.01	2.23 ± 0.01  (loss of propene)
CC(C)O/C(O)=C\O	1.24 ± 0.01	3.31 ± 0.01  ([1,3] hydrogen shift)
CC(C)O.O=C=CO	2.39 ± 0.01	3.54 ± 0.02
CC(=O)CO.CC=O	1.10 ± 0.01	4.04 ± 0.01  (loss of acetaldehyde)

---

CCCC(=O)OC(C)C
C=CC.CCCC(=O)O	0.82 ± 0.02	2.26 ± 0.02  (loss of propene)
CC(C)=O.CCCC=O	1.16 ± 0.02	3.19 ± 0.02  (loss of acetone)
CC/C=C(\O)OC(C)C	1.25 ± 0.02	3.35 ± 0.02  ([1,3] hydrogen shift)
CC(C)O.CCC=C=O	1.83 ± 0.02	3.35 ± 0.02
CC=O.CCCC(C)=O	1.16 ± 0.02	4.05 ± 0.02  (loss of acetaldehyde)
CCCOC(C)C.[C-]#[O+]	1.20 ± 0.02	4.83 ± 0.02  (loss of carbon monoxide)

---

C=CCCC(=O)OC(C)CCN
C=CCCC(=O)O.C=CCCN	0.78 ± 0.04	2.35 ± 0.04
C=CC/C=C(\O)OC(C)CCN	1.19 ± 0.04	3.49 ± 0.04  ([1,3] hydrogen shift)

---

CCC(C)OC(=O)CCCl
C/C=C\C.O=C(O)CCCl	0.79 ± 0.03	2.28 ± 0.03
C=CCC.O=C(O)CCCl	0.86 ± 0.03	2.30 ± 0.03
CCC(C)O/C(O)=C/CCl	1.07 ± 0.03	3.17 ± 0.03  ([1,3] hydrogen shift)
C[C@@H]1CC[C@](O)(CCCl)O1	0.27 ± 0.03	3.77 ± 0.03

---

CSCC(C)OC(=O)CS
CSCC(C)O.O=C1CS1	1.59 ± 0.03	2.07 ± 0.03
C=CCSC.O=C(O)CS	0.83 ± 0.03	2.24 ± 0.03
C/C=C/SC.O=C(O)CS	0.71 ± 0.03	2.99 ± 0.03
CSCC(C)O/C(O)=C\S	1.20 ± 0.03	3.11 ± 0.03  ([1,3] hydrogen shift)
CSCC(C)O/C(O)=C/S	0.95 ± 0.03	3.12 ± 0.03  ([1,3] hydrogen shift)
C=S.CSCC(C)OC=O	1.39 ± 0.03	4.80 ± 0.03

---

CC(=O)OC(C)CC(C)(C)C
C=CCC(C)(C)C.CC(=O)O	0.76 ± 0.02	2.28 ± 0.02  (loss of acetic acid)
C/C=C/C(C)(C)C.CC(=O)O	0.68 ± 0.02	2.77 ± 0.02  (loss of acetic acid)
C=C(O)OC(C)CC(C)(C)C	1.23 ± 0.02	3.19 ± 0.02  ([1,3] hydrogen shift)

---

CC(CF)OC(=O)C[N+](=O)[O-]
CC(CF)OC(=O)/C=[N+](/[O-])O	0.24 ± 0.03	2.60 ± 0.03  ([1,3] hydrogen shift)
C=[N+]([O-])OC(=O)OC(C)CF	0.70 ± 0.03	2.77 ± 0.03  ([1,3] shift of a group)
CC(CF)OC(=O)CON=O	0.03 ± 0.03	2.91 ± 0.03  ([1,2] shift of a group)
C=[N+]([O-])OC(C)CF.O=C=O	0.21 ± 0.03	3.14 ± 0.03  (loss of carbon dioxide)

---

COC(=O)CC(C)OC(C)=O
C=CCC(=O)OC.CC(=O)O	0.84 ± 0.02	2.26 ± 0.02  (loss of acetic acid)
C/C=C/C(=O)OC.CC(=O)O	0.64 ± 0.02	2.79 ± 0.02  (loss of acetic acid)
C=C(O)OC(C)CC(=O)OC	1.14 ± 0.02	3.19 ± 0.02  ([1,3] hydrogen shift)
CO/C(O)=C/C(C)OC(C)=O	0.89 ± 0.02	3.40 ± 0.02  ([1,3] hydrogen shift)
C=C=O.COC(=O)CC(C)O	1.64 ± 0.02	3.43 ± 0.02  (loss of ketene)

---

CC(C[SiH3])OC(=O)CC(F)(F)F
C[C@@H]1C[SiH2]O[C@@H](CC(F)(F)F)O1	-0.92 ± 0.04	1.96 ± 0.04
C/C=C/[SiH3].O=C(O)CC(F)(F)F	0.73 ± 0.04	1.98 ± 0.04
C=CC[SiH3].O=C(O)CC(F)(F)F	0.81 ± 0.04	2.08 ± 0.04
C=CC.O=C(CC(F)(F)F)O[SiH3]	-0.10 ± 0.04	2.36 ± 0.04  (loss of propene)
CC(C[SiH3])O/C(O)=C\C(F)(F)F	1.11 ± 0.04	2.97 ± 0.04  ([1,3] hydrogen shift)
CC(C[SiH3])O/C(O)=C/C(F)(F)F	1.00 ± 0.04	3.04 ± 0.04  ([1,3] hydrogen shift)
CC(O)C[SiH3].O=C=CC(F)(F)F	1.81 ± 0.04	3.21 ± 0.04
CC(C[SiH3])OC(=O)C=C(F)F.F	1.24 ± 0.04	3.33 ± 0.04  (loss of hydrogen fluoride)
CC(=O)C[SiH3].O[C]CC(F)(F)F	3.44 ± 0.04	4.56 ± 0.04